Isomers, calculated energies in kJ/mol (gas phase, electronic energies; best shapes found; from a machine-learned potential)

isomer,energy
N=CNC1CC(=O)CN=C1O,0
C=NN1CC(=O)CC(N)C1=O,90 ± 3
C=NC1CC(=O)CN(N)C1=O,97 ± 3
O=C1CC2NCNN(C1)C2=O,142 ± 3
C=C(O)CN1NCN=CC1=O,150 ± 3
O=C1C2CC(O)=CN1NCN2,175 ± 3
O=C1[C@H]2C[C@@]3(O)CN1NCN23,187 ± 3
C=C(O)CC1NCN=NC1=O,194 ± 3
O=C1CC2=C(O)N(C1)NCN2,362 ± 3

isomer,energy
C=C(Cl)C(=O)CC,0
CCC1=C(Cl)CO1,116 ± 2
CC=C=C(Cl)CO,118 ± 2
CC/C(Cl)=C1/CO1,149 ± 2
CCC1=[O+][CH-]C1Cl,320 ± 9

isomer,energy
CC1=C(C)C(C)(N)CC1,0
C=CC(C)(N)/C(C)=C/C,102 ± 3
C=C[C@]1(C)[C@@H](C)[C@@]1(C)N,121 ± 3
C/C=C(\C)[C@]1(C)N[C@@H]1C,124 ± 3

isomer,energy
NC(S)B(S)NO,0
[NH3+]C([S-])B(S)NO,54 ± 2
[NH3+]C1S[B-]1(S)NO,78 ± 2

isomer,energy
C=NCC(=N)S,0
C=NCSC=N,25 ± 2
C=NC/C=N/S,64 ± 2
C=NC/C=[NH+]\[S-],76 ± 2
C=NCC1NS1,87 ± 2

isomer,energy
N#CCN=[N+]=[N-],0
N#C/C=N/N=N,57 ± 2
N#C/C=N\N=N,62 ± 3
C=N/N=N\C#N,108 ± 2
[N-]=[N+]=NC1=NC1,143 ± 2
C=C=NN=[N+]=[N-],185 ± 2

isomer,energy
O=[N+]([O-])CS,0
O=NOCS,2 ± 2
[O-]/[N+](O)=C\S,40 ± 2
O=NC[SH]=O,81 ± 2